[R]C(O)C=CC=O ([1,3] hydrogen shift): computed barriers for 14 substituents R (electronic energies, gas phase; closed-shell steps only; lowest routes found; from a machine-learned potential, ±1.6 kJ/mol)

R = ethyl: CCC(O)/C=C/C=O → CCC(O)C=C=CO

| R | barrier relative to R = H (kJ/mol) | reaction energy (kJ/mol) |
|---|---|---|
| formyl | -9 | 98 |
| trifluoromethoxy | -7 | 100 |
| hydroxy | -2 | 103 |
| H | 0 | 95 |
| amino | 1 | 99 |
| methyl | 3 | 104 |
| silyl | 4 | 105 |
| isopropyl | 5 | 102 |
| fluoromethyl | 5 | 106 |
| methylthio | 8 | 102 |
| difluoromethyl | 12 | 95 |
| ethyl | 13 | 102 |
| carboxy | 14 | 101 |
| methoxy | 14 | 102 |
(R = H: 301 kJ/mol)